Computed reactions, easiest found (gas phase, electronic energies; products apart; closed-shell steps only)

CC1NCC(F)=CS1

| product | reaction energy (kcal/mol) | barrier (kcal/mol) | kind |
|---|---|---|---|
| C/C=N\C/C(F)=C\S | 18.8 ± 0.6 | 38.7 ± 0.6 |  |
| C=CNC/C(F)=C\S | 21.7 ± 0.6 | 42.3 ± 0.6 |  |
| C=C(F)C=S.CC=N | 32.1 ± 0.6 | 43.9 ± 0.6 | retro-[4+2] cycloaddition |
| C=CNCC(F)C=S | 19.8 ± 0.6 | 52.6 ± 0.6 |  |
| C/C=N/CC(F)C=S | 15.0 ± 0.6 | 59.8 ± 0.6 |  |
| C/C=N\CC(F)C=S | 18.6 ± 0.6 | 63.1 ± 0.6 |  |
| C=C(F)CNC(C)=S | -1.2 ± 0.6 | 72.6 ± 0.6 |  |
| C=C(F)CSC(C)=N | 4.0 ± 0.6 | 80.3 ± 0.6 |  |

C[C@@H](P)[C@](Cl)(Br)CO

| product | reaction energy (kcal/mol) | barrier (kcal/mol) | kind |
|---|---|---|---|
| Br.CC(P)/C(Cl)=C\O | 16.4 ± 0.6 | 46.0 ± 0.6 | loss of hydrogen bromide |
| Br.C/C(P)=C(/Cl)CO | 16.3 ± 0.6 | 46.3 ± 0.6 | loss of hydrogen bromide |
| Br.CC(P)/C(Cl)=C/O | 12.2 ± 0.6 | 48.4 ± 0.6 | loss of hydrogen bromide |
| CC(P)/C(Br)=C\O.Cl | 14.4 ± 0.6 | 54.4 ± 0.6 | loss of hydrogen chloride |
| C/C(P)=C(\Br)CO.Cl | 14.7 ± 0.6 | 56.4 ± 0.6 | loss of hydrogen chloride |
| C[C@@H](P)[C@](O)(Cl)CBr | -7.1 ± 0.6 | 56.7 ± 0.7 |  |

N=C1CSCC12CSC2

| product | reaction energy (kcal/mol) | barrier (kcal/mol) | kind |
|---|---|---|---|
| C=C1CSCC1=N.C=S | 30.5 ± 0.6 | 60.6 ± 2.1 | retro-[2+2] cycloaddition |
| N=C1CSCC2(CS2)C1 | -4.8 ± 0.6 | 66.7 ± 2.1 |  |
| C1SCC12CS[C@@H]1N[C@@H]12 | 17.0 ± 0.6 | 71.3 ± 2.1 |  |
| C=C(N)C1(C=S)CSC1 | 19.5 ± 0.6 | 79.2 ± 2.1 |  |
| CSCC1(C#N)CSC1 | 3.1 ± 0.6 | 94.8 ± 0.6 |  |
| N#CCSCC1CSC1 | 4.9 ± 0.6 | 97.7 ± 0.8 |  |

O=C(Cl)CC1CC1=O

| product | reaction energy (kcal/mol) | barrier (kcal/mol) | kind |
|---|---|---|---|
| C=CCC(=O)Cl.[C-]#[O+] | -19.1 ± 0.6 | 36.7 ± 0.6 | retro-[2+1] cycloaddition |
| C=C(O)/C=C/C(=O)Cl | -20.2 ± 0.6 | 40.7 ± 0.6 |  |
| Cl.O=C=CC1CC1=O | 27.8 ± 0.6 | 48.1 ± 0.6 | loss of hydrogen chloride |
| CC(=O)/C=C\C(=O)Cl | -22.7 ± 0.6 | 52.7 ± 2.1 |  |
| C=C(O)Cl.O=C1C=C1 | 46.2 ± 0.6 | 65.1 ± 0.6 |  |
| ClC12CC=C(CO1)O2 | 43.5 ± 0.6 | 67.5 ± 0.6 |  |